Lowest calculated barriers found (gas phase, electronic energies; reactants and products apart; closed-shell steps only; from a machine-learned potential)

**CC=N.NN**

| product | barrier (kcal/mol) | reaction energy (kcal/mol) |
|---|---|---|
| CC(N)NN | 39.4 ± 0.3 | -19.1 ± 0.3 |
| CC(=N)NN.[H][H] | 65.8 ± 0.4 | -0.6 ± 0.3 |
| C.N=CNN | 77.2 ± 0.3 | -12.2 ± 0.4 |

**CC(C)CC=N.NN**

| product | barrier (kcal/mol) | reaction energy (kcal/mol) |
|---|---|---|
| CC(C)CC(N)NN | 44.4 ± 0.6 | -18.4 ± 0.6 |
| CC(C)C.N=CNN | 82.2 ± 0.6 | -10.5 ± 0.6 |

**CC(C)CC=N.[N-]=[N+]=N**

| product | barrier (kcal/mol) | reaction energy (kcal/mol) |
|---|---|---|
| CC(C)CC(N)N=[N+]=[N-] | 9.5 ± 0.7 | -16.5 ± 0.6 |
| CC(C)CC1NN=NN1 | 28.3 ± 0.6 | -8.6 ± 0.7 |
| CC(C)C/C=[NH+]/[NH-].N#N | 36.6 ± 0.6 | -27.0 ± 0.6 |
| CC(C)/C=C/N[N+](=N)[NH-] | 52.3 ± 0.6 | 33.2 ± 0.6 |

**CC(=N)c1ccc(C)cc1.[N-]=[N+]=N**

| product | barrier (kcal/mol) | reaction energy (kcal/mol) |
|---|---|---|
| CC(=N)[C@]12C=CC(C)=C[C@H]1NN=N2 | 35.5 ± 0.9 | 9.1 ± 0.9 |
| CC(=N)C1=CC=C(C)C(N=[N+]=[N-])C1 | 41.9 ± 0.9 | 14.2 ± 0.9 |
| CC(=N)C1=C[C@H](N=[N+]=[N-])[C@@H](C)C=C1 | 45.6 ± 0.9 | 15.0 ± 0.9 |
| CC(=N)N(N=N)c1ccc(C)cc1 | 79.7 ± 0.9 | -3.6 ± 0.9 |

**Br.CC(=N)S(C)(=O)=O**

| product | barrier (kcal/mol) | reaction energy (kcal/mol) |
|---|---|---|
| CC(=N)Br.CS(=O)O | 31.6 ± 0.6 | 2.0 ± 0.6 |
| CBr.CC(=N)S(=O)O | 63.5 ± 0.6 | 7.0 ± 0.6 |

**Br.C=CCC(C)=N**

| product | barrier (kcal/mol) | reaction energy (kcal/mol) |
|---|---|---|
| CC(=N)CC(C)Br | 32.3 ± 0.5 | -22.6 ± 0.5 |
| CC(=N)CCCBr | 38.2 ± 0.5 | -22.7 ± 0.5 |

**Br.CC(=N)c1ccc(F)cc1**

| product | barrier (kcal/mol) | reaction energy (kcal/mol) |
|---|---|---|
| CC(=N)[C@@H]1C=C[C@@](F)(Br)C=C1 | 41.5 ± 0.8 | 17.7 ± 0.8 |
| CC(=N)C1=CC=C(F)CC1Br | 42.7 ± 0.8 | 8.9 ± 0.8 |
| CC(=N)[C@H]1C=CC(F)=C[C@@H]1Br | 45.0 ± 0.8 | 15.9 ± 0.8 |
| CC(=N)C1(Br)C=CC(F)=CC1 | 46.9 ± 0.9 | 15.9 ± 0.8 |
| CC(=N)C1=CC=C(F)C(Br)C1 | 47.8 ± 0.8 | 12.0 ± 0.8 |
| CC(=N)C1=C[C@H](Br)[C@@H](F)C=C1 | 54.6 ± 0.8 | 13.1 ± 0.8 |
| C.N=C(Br)c1ccc(F)cc1 | 71.0 ± 0.8 | 0.0 ± 0.8 |

**Br.CCCC=N**

| product | barrier (kcal/mol) | reaction energy (kcal/mol) |
|---|---|---|
| CCCCNBr | 60.5 ± 2.1 | 6.8 ± 0.5 |
| CCC.N=CBr | 61.9 ± 0.4 | 2.2 ± 0.5 |

**Br.N=CCc1ccc(N)cc1**

| product | barrier (kcal/mol) | reaction energy (kcal/mol) |
|---|---|---|
| N=CC[C@H]1C=CC(N)=C[C@@H]1Br | 33.1 ± 0.8 | 12.3 ± 0.8 |
| N=CCC1=CC=C(N)C(Br)C1 | 37.9 ± 0.8 | 8.8 ± 0.8 |
| N=CC[C@@]1(Br)C=C[C@@H](N)C=C1 | 40.3 ± 0.8 | 18.9 ± 0.8 |
| N=CCC1(Br)C=CC(N)=CC1 | 40.6 ± 0.9 | 11.9 ± 0.8 |
| N=CCC1=C[C@H](Br)[C@@H](N)C=C1 | 49.3 ± 0.8 | 17.5 ± 0.8 |

**Br.CS(=O)(=O)CC=N**

| product | barrier (kcal/mol) | reaction energy (kcal/mol) |
|---|---|---|
| CS(=O)(=O)CC(N)Br | 10.1 ± 0.6 | -18.2 ± 0.6 |

**CC(=O)CCC=N.Cl**

| product | barrier (kcal/mol) | reaction energy (kcal/mol) |
|---|---|---|
| CC(O)(Cl)CCC=N | 24.0 ± 0.6 | -7.4 ± 0.6 |
| C=C(O)CCC(N)Cl | 24.4 ± 0.7 | -4.8 ± 0.6 |
| C.N=CCCC(=O)Cl | 54.8 ± 0.6 | -1.7 ± 0.6 |
| CC(=O)Cl.CCC=N | 56.2 ± 0.6 | 1.5 ± 0.6 |

**CC(=N)B(O)O.Cl**

| product | barrier (kcal/mol) | reaction energy (kcal/mol) |
|---|---|---|
| CCl.[NH2+]=C=[B-](O)O | 94.8 ± 0.7 | 50.1 ± 0.5 |